Computed reactions, easiest found (electronic energies, gas phase; products apart; ±0.6 kcal/mol)

reaction, reaction energy, barrier (kcal/mol)
CCN(O)CC(C)=O >> CCN1CC(C)(O)O1  11.0  51.5
CCN(O)CC(C)=O >> C=NCC.CC(=O)O  -29.4  52.8
CCN(O)CC(C)=O >> CC/N=C/C(C)=O.O  -24.1  54.9
CCN(O)CC(C)=O >> C/C=N\CC(C)=O.O  -20.9  65.4
CCN(O)CC(C)=O >> CCN(O)/C=C(\C)O  11.2  67.6
CCN(O)CC(C)=O >> C=C(O)CN(O)CC  13.3  70.6
CCN(O)CC(C)=O >> CCNC(O)C(C)=O  -35.6  86.4
N/C=C1/ONCCC1=O >> N=CC1=C(O)CCNO1  5.3  10.0